Calculated reactions, lowest barriers found (gas phase, no zero-point energy; products apart; closed-shell steps only)

Start: CN1C(=O)S[C@@]2(F)N1[C@@]2(N)[SiH3]
  CN1C(=O)SC(F)([C]N)N1[SiH3]   ΔE = 3.9 ± 0.8 kcal/mol, barrier 17.5 ± 0.8 kcal/mol
  CN=C=O.N/C([SiH3])=N/C(F)=S   ΔE = -20.1 ± 0.8 kcal/mol, barrier 46.1 ± 0.9 kcal/mol
  CN1NC(F)(C(=N)[SiH3])SC1=O   ΔE = -15.1 ± 0.8 kcal/mol, barrier 51.1 ± 0.8 kcal/mol
  CN([SiH3])C(=O)SC1(F)N=C1N   ΔE = -27.2 ± 0.8 kcal/mol, barrier 55.7 ± 0.8 kcal/mol

---

Start: C/C=C(\C[SiH2]Cl)C(Br)SC
  C/C=C(/[CH-][S+](C)Br)C[SiH2]Cl   ΔE = 17.9 ± 0.7 kcal/mol, barrier 36.2 ± 0.7 kcal/mol  ([1,2] shift of a group)
  C=S.CC/C(=C\Br)C[SiH2]Cl   ΔE = 28.8 ± 0.7 kcal/mol, barrier 44.0 ± 0.7 kcal/mol
  C=CC(=C)C(Br)SC.[SiH3]Cl   ΔE = 34.7 ± 0.7 kcal/mol, barrier 64.6 ± 0.7 kcal/mol

---

Start: NC/C=C(/CN)OCN
  C=N.NCCC(=O)CN   ΔE = 3.1 ± 0.6 kcal/mol, barrier 33.5 ± 0.6 kcal/mol
  C=N.NC/C=C(\O)CN   ΔE = 10.0 ± 0.6 kcal/mol, barrier 46.1 ± 0.6 kcal/mol

---

Start: C=C1OCC/C1=N/C#N
  C1=NCC2=C(CCO2)N=1   ΔE = 40.4 ± 0.6 kcal/mol, barrier 53.8 ± 0.7 kcal/mol  (ring closure (ring of 6))
  C=C1[OH+]CC=C1N=C=[N-]   ΔE = 62.4 ± 0.6 kcal/mol, barrier 76.2 ± 0.6 kcal/mol  (hydrogen shift)
  C#C/C(CCO)=N\C#N   ΔE = 29.9 ± 0.6 kcal/mol, barrier 84.9 ± 0.6 kcal/mol
  [C]1N=C2CCOC(=N1)C2   ΔE = 76.8 ± 0.7 kcal/mol, barrier 99.2 ± 0.7 kcal/mol

---

Start: O=C1CC[C@@H]([C@@H]2CS2)O1
  O=C1CCC(/C=C/S)O1   ΔE = 2.5 ± 0.6 kcal/mol, barrier 57.7 ± 2.1 kcal/mol
  C=C(S)C1CCC(=O)O1   ΔE = 1.7 ± 0.6 kcal/mol, barrier 59.1 ± 2.1 kcal/mol
  O=C1CC/C(=C\CS)O1   ΔE = 1.4 ± 0.6 kcal/mol, barrier 62.8 ± 0.6 kcal/mol
  O=CCCC(=O)C1CS1   ΔE = 16.8 ± 0.6 kcal/mol, barrier 77.2 ± 0.6 kcal/mol
  OC1=CC[C@@H]([C@@H]2CS2)O1   ΔE = 24.2 ± 0.6 kcal/mol, barrier 79.3 ± 0.6 kcal/mol  ([1,3] hydrogen shift)
  O=C=CC[C@H](O)[C@@H]1CS1   ΔE = 29.6 ± 0.6 kcal/mol, barrier 79.4 ± 0.6 kcal/mol

---

Start: CCC1[BH2-][NH+](C)C1[SiH](N)[SiH3]
  BNC.CC/C=C/[SiH](N)[SiH3]   ΔE = -5.7 ± 0.7 kcal/mol, barrier 35.5 ± 0.8 kcal/mol  (retro-[2+2] cycloaddition)
  CCC1[BH2-][N+]2(C)C1[SiH]2N.[SiH4]   ΔE = 26.4 ± 0.8 kcal/mol, barrier 68.1 ± 0.7 kcal/mol
  BN(C)[C@@H](CCC)[Si@H](N)[SiH3]   ΔE = -19.7 ± 0.7 kcal/mol, barrier 68.6 ± 0.7 kcal/mol
  BN(C)[C@@H](CCC)[Si@@H](N)[SiH3]   ΔE = -20.3 ± 0.7 kcal/mol, barrier 69.3 ± 0.7 kcal/mol
  C=C.C[NH+]1[BH2-]CC1[SiH](N)[SiH3]   ΔE = 28.5 ± 0.7 kcal/mol, barrier 113.0 ± 0.7 kcal/mol  (loss of ethylene)